Calculated reactions (gas phase, electronic energies; relative to separate molecules; from a machine-learned potential, ±0.9 kcal/mol)

{"reactant": "C=C(N)c1ccns1.ClC1=C2SC12", "reactions_kcal_mol": [{"product": "C=C(N)[C@]12SN=C[C@H]1[C@@]21SC=C1Cl", "barrier": -1}, {"product": "NC1=C2SN=C[C@H]2[C@@]23S[C@@H]2[C@@]3(Cl)C1", "barrier": 24, "type": "[4+2] cycloaddition"}]}